Loss of acetic acid: 6 computed examples (gas phase, no zero-point energy; products apart; closed-shell steps only; from a machine-learned potential)

reaction energy in kcal/mol
CC(=O)O[C@@](C)(N)[C@H](C)Cl>>C/C(N)=C(/C)Cl.CC(=O)O  17.9 ± 0.7
CO[C@H]1C=C[C@H](OC(C)=O)C=C1>>CC(=O)O.COc1ccccc1  -25.6 ± 0.5
C=C(CO)OC(C)=O>>C#CCO.CC(=O)O  29.8 ± 0.3
O=C(O)CC1C=CCC=C1>>CC(=O)O.c1ccccc1  -12.8 ± 0.4
CC(=O)OC1C=CCC=C1>>C1=CC=CCC=1.CC(=O)O  57.6 ± 0.4
CC(=O)O[C@H]1C=C[C@@H](CC#N)C=C1>>CC(=O)O.N#CCC1C=C=CC=C1  56.8 ± 0.9